Calculated start, saddle point and product (gas phase, electronic energies; machine-learned potential, ±1.2 kcal/mol)

CC(=O)CC1COO1 → C=O.CC(=O)CC=O (retro-[2+2] cycloaddition)

16
reactant, positions in Å
C -1.62 0.54 -1.35
O -1.38 1.12 -2.65
O 0.08 0.82 -2.51
C -0.22 -0.03 -1.37
C 0.70 0.24 -0.21
C 0.29 -0.55 1.01
C 1.21 -0.50 2.19
O -0.75 -1.18 1.02
H -2.45 -0.16 -1.37
H -1.78 1.31 -0.60
H -0.19 -1.08 -1.66
H 0.68 1.31 0.04
H 1.73 0.01 -0.47
H 1.39 0.53 2.49
H 0.79 -1.06 3.02
H 2.18 -0.93 1.92

16
transition state, 25.1 kcal/mol above the reactant
C 1.58 -0.52 1.39
O 2.29 0.02 2.47
O 1.34 1.72 1.35
C 0.55 0.56 1.17
C -0.05 0.68 -0.22
C -0.95 -0.50 -0.55
C -1.69 -0.42 -1.85
O -1.05 -1.45 0.20
H 2.22 -0.65 0.51
H 1.18 -1.48 1.70
H -0.23 0.50 1.93
H 0.74 0.74 -0.97
H -0.63 1.60 -0.30
H -2.24 -1.34 -2.02
H -0.99 -0.25 -2.67
H -2.38 0.42 -1.83

16
product, -54.3 kcal/mol relative to the reactant
C 2.43 -1.27 2.06
O 2.96 -1.83 2.99
O 1.44 1.50 0.87
C 0.25 1.30 0.80
C -0.48 1.16 -0.51
C -1.00 -0.26 -0.67
C -1.86 -0.53 -1.88
O -0.73 -1.12 0.13
H 2.98 -0.58 1.41
H 1.37 -1.43 1.83
H -0.36 1.19 1.70
H 0.20 1.39 -1.34
H -1.31 1.86 -0.55
H -2.13 -1.58 -1.91
H -1.32 -0.25 -2.78
H -2.76 0.09 -1.84

Bond lengths, start to saddle to product (Å; atoms in order): C1–C4 1.51, 1.51, 3.60; O2–O3 1.50, 2.24, 4.24